Calculated reactions, lowest barriers found (electronic energies, gas phase; reactants and products apart; closed-shell steps only; machine-learned potential)

reaction, barrier, reaction energy (kJ/mol)
C=NC1(C#CO)CCC1 >> C#N.OC=C=C1CCC1  163 ± 3  -16 ± 3
C=NC1(C#CO)CCC1 >> C=[NH+]C1(C#C[O-])CCC1  169 ± 3  +56 ± 3
C=NC1(C#CO)CCC1 >> CN1C(=C=O)C12CCC2  229 ± 3  0 ± 3
C=NC1(C#CO)CCC1 >> C=NC1(C=C=O)CCC1  253 ± 3  -128 ± 3
C[C@@H](O)[C@@H](N)SS >> CC(O)C(N)[SH]=S  202 ± 2  +78 ± 2
C[C@@H](O)[C@@H](N)SS >> C=CC(N)SS.O  304 ± 2  +70 ± 2
C[C@@H](O)[C@@H](N)SS >> CC(O)C(N)=S.S  305 ± 9  +21 ± 2
CCC#C/N=C/N >> CCC#CNC=N  198 ± 2  +16 ± 2
CCC#C/N=C/N >> CC/C(C#N)=C/N  261 ± 2  -145 ± 2
CCC#C/N=C/N >> CCC=C=N[C]N  302 ± 2  +101 ± 2
CCC#C/N=C/N >> CC=C=C=NCN  347 ± 2  +68 ± 2
CCC#C/N=C/N >> CCC=C=NC=N  370 ± 2  -7 ± 2
F[C@@H]1C[C@@]2(Br)C(=C=S)[C@@H]12 >> F[C@@H]1C=C(Br)[C@H]1C#CS  192 ± 3  -5 ± 3
F[C@@H]1C[C@@]2(Br)C(=C=S)[C@@H]12 >> FC1=CC(Br)(C#CS)C1  236 ± 3  -3 ± 3
F[C@@H]1C[C@@]2(Br)C(=C=S)[C@@H]12 >> FC1C=C(Br)C(=C=S)C1  247 ± 9  -173 ± 3
F[C@@H]1C[C@@]2(Br)C(=C=S)[C@@H]12 >> F[C@@H]1C=C(Br)[C@H]1C=C=S  249 ± 9  -60 ± 3
F[C@@H]1C[C@@]2(Br)C(=C=S)[C@@H]12 >> FC1=CC(Br)(C=C=S)C1  280 ± 9  -65 ± 3
F[C@@H]1C[C@@]2(Br)C(=C=S)[C@@H]12 >> F.S=C=C1[C@H]2C=C[C@@]12Br  289 ± 3  +127 ± 3
F[C@@H]1C[C@@]2(Br)C(=C=S)[C@@H]12 >> F[C@]12C[C@]3(Br)[C@H]1[C@]23C=S  322 ± 3  +94 ± 3
C/C(F)=C(\F)Br.C=C(Cl)C(O)F >> C=C(F)[C@@](F)(Br)[C@@](C)(Cl)[C@@H](O)F  166 ± 4  -112 ± 4
CO[C@@]1(O)C[C@@H](C)OC1=C=O >> CC1CC(=O)C(=C=O)O1.CO  169 ± 2  +19 ± 2
CO[C@@]1(O)C[C@@H](C)OC1=C=O >> COC(=O)C(=C=O)OC(C)C  325 ± 2  -68 ± 2
C=C1C(=S)N=C=C(C)C1S >> C=C1C(=S)[C@@](C)(C#N)[C@H]1S  118 ± 9  -139 ± 3
C=C1C(=S)N=C=C(C)C1S >> C=C1C(=S)[N+]#C[C@@H](C)[C@@H]1[S-]  143 ± 3  +54 ± 9
C=C1C(=S)N=C=C(C)C1S >> C=C1C(S)=N[C][C@@]2(C)S[C@@H]12  172 ± 3  +27 ± 3
C=C1C(=S)N=C=C(C)C1S >> C=C(C#N)C(S)C(C)=C=S  245 ± 3  -131 ± 3
CC(C)[C@@]12CC[C@]1(C)O2 >> CC(C)=C1CCC1(C)O  255 ± 2  -51 ± 2
CC(C)[C@@]12CC[C@]1(C)O2 >> C=C1CCC1(O)C(C)C  256 ± 2  -31 ± 2
CC(C)[C@@]12CC[C@]1(C)O2 >> CC1=CCC1(O)C(C)C  268 ± 2  -31 ± 2
CC(C)[C@@]12CC[C@]1(C)O2 >> CC(C)C1=CCC1(C)O  268 ± 2  -33 ± 2
CC(C)[C@@]12CC[C@]1(C)O2 >> C=CC(C(C)=O)C(C)C  307 ± 2  -100 ± 2